Calculated reactions, lowest barriers found (gas phase, no zero-point energy; products apart, ions in contact; machine-learned potential, ±0.6 kcal/mol)

CO/N=C/CSNO

| product | barrier (kcal/mol) | reaction energy (kcal/mol) |
|---|---|---|
| C=CNOC.[O-][NH+]=S | 39 | 30 |
| CONC1CSNO1 | 48 | -2 |
| CO/N=C/CS.N=O | 57 | 22 |

CC1(N)CNC=N1

| product | barrier (kcal/mol) | reaction energy (kcal/mol) |
|---|---|---|
| CC1=NC=NC1.N | 45 | 12 |
| CC(=N)CNC=N | 58 | 7 |
| CC1([N-]C=N)C[NH2+]1 | 68 | 58 |
| CC1(N)CN[C]N1 | 69 | 23 |
| Cc1c[nH]cn1.N | 70 | -2 |
| C.NC1=NC=NC1 | 74 | 7 |

CN1CSC1(ON)OC(O)=S

| product | barrier (kcal/mol) | reaction energy (kcal/mol) |
|---|---|---|
| C[N+]1=C(ON)SC1.O=C(O)[S-] | 11 | 3 |
| CN1CSC1=O.O=C=S.[NH3+][O-] | 22 | 5 |
| CN1CSC1(ON)OC(=O)S | 31 | -6 |
| CN1CSC1(O)ON.O=C=S | 45 | -12 |